[R]c1ccccn1 with hydrogen chloride (addition): calculated barriers for 8 substituents R (electronic energies, gas phase; relative to separate molecules; lowest routes found; machine-learned potential, ±3 kJ/mol)

R = cyano: Cl.N#Cc1ccccn1 → N#CC1=NCC=CC1Cl

barrier, kJ/mol
Cl.Sc1ccccn1 → SC1=NCC=CC1Cl: 203
Cl.FCc1ccccn1 → FCC1=NCC=CC1Cl: 202
CCc1ccccn1.Cl → CCC1=NCC=CC1Cl: 200
CC(=O)Cc1ccccn1.Cl → CC(=O)CC1=NCC=CC1Cl: 200
Cl.N#Cc1ccccn1 → N#CC1=NCC=CC1Cl: 216
CC(=O)Nc1ccccn1.Cl → CC(=O)NC1=NCC=CC1Cl: 202
C#CCc1ccccn1.Cl → C#CCC1=NCC=CC1Cl: 199
Cl.[SiH3]c1ccccn1 → [SiH3]C1=NCC=CC1Cl: 202